Calculated reactions, lowest barriers found (electronic energies, gas phase; relative to separate molecules)

Reactions of Cl.N#CC/C=C\CCl
  N=C(Cl)C/C=C\CCl   activation energy 33.9 ± 0.6 kcal/mol; energy change -5.4 ± 0.6 kcal/mol  (addition)
  N#CCCC(Cl)CCl   activation energy 40.4 ± 0.6 kcal/mol; energy change -22.6 ± 0.6 kcal/mol  (addition)
  N#CCC(Cl)CCCl   activation energy 41.0 ± 0.6 kcal/mol; energy change -22.1 ± 0.6 kcal/mol  (addition)

Reactions of COc1ccc(/C=C/CCl)cc1.Cl
  COC1=CC(Cl)/C(=C\CCCl)C=C1   activation energy 26.3 ± 0.9 kcal/mol; energy change +10.7 ± 0.9 kcal/mol  (addition)
  COc1ccc(C(Cl)CCCl)cc1   activation energy 30.4 ± 0.9 kcal/mol; energy change -16.9 ± 0.9 kcal/mol  (addition)
  COc1ccc(CC(Cl)CCl)cc1   activation energy 40.6 ± 0.9 kcal/mol; energy change -16.9 ± 0.9 kcal/mol  (addition)

Reactions of CS/C=C/CCl.Cl
  CSC(Cl)CCCl   activation energy 24.4 ± 0.5 kcal/mol; energy change -19.2 ± 0.5 kcal/mol  (addition)
  CSCC(Cl)CCl   activation energy 41.9 ± 0.5 kcal/mol; energy change -16.5 ± 0.5 kcal/mol  (addition)

Reactions of C#N.F/C=C\CCl
  N=CC(F)/C=C/Cl   activation energy 40.8 ± 0.5 kcal/mol; energy change -7.3 ± 0.5 kcal/mol  (addition)
  N=CC(F)/C=C\Cl   activation energy 43.5 ± 0.5 kcal/mol; energy change -8.3 ± 0.5 kcal/mol  (addition)
  C=NC(F)/C=C/Cl   activation energy 45.9 ± 0.5 kcal/mol; energy change -5.6 ± 0.5 kcal/mol  (addition)
  C=NC(F)/C=C\Cl   activation energy 48.6 ± 0.5 kcal/mol; energy change -5.1 ± 0.5 kcal/mol  (addition)
  F/C=C\C/N=C\Cl   activation energy 55.8 ± 0.5 kcal/mol; energy change -6.6 ± 0.5 kcal/mol
  C=CC(F)/C=N\Cl   activation energy 65.3 ± 2.1 kcal/mol; energy change +12.9 ± 0.5 kcal/mol
  [C-]#[N+]C(F)CCCl   activation energy 69.5 ± 0.5 kcal/mol; energy change -8.9 ± 0.5 kcal/mol  (addition)
  F[C@H]1N=C[C@H]1CCl   activation energy 72.1 ± 0.5 kcal/mol; energy change -3.0 ± 0.5 kcal/mol  ([2+2] cycloaddition)